Hydrogen transfer between molecules: 8 computed examples (gas phase, no zero-point energy; relative to separate molecules; products in contact; from a machine-learned potential)

reaction energy in kcal/mol
CC(=S)/N=C/S.NC(N)=CCF>>CC(=S)/N=C/[S-].NC(=[NH2+])CCF  -26.1 ± 0.8
C1=COCSN=1.CC(CF)OP>>C1=COC[S+]=N1.CC(CF)O[PH-]  -17.5 ± 2.2
C=C(Cl)/C=C\O.SNCCCl>>C/C(Cl)=C/C=[OH+].[S-]NCCCl  15.5 ± 2.1
CCSCCS.N=NC1=CCN1>>CCSCC[S-].[NH2+]=NC1=CCN1  12.2 ± 0.8
CCSCCS.N=NC1=CCN1>>CCSCC[S-].N=NC1=[NH+]CC1  25.1 ± 2.2
O=C1NCN1.O=[S+]O/C=C\[O-]>>O=CCO[S+]=O.[O-]C1=NCN1  20.1 ± 2.1
CCSCCS.N=NC1=CCN1>>CC/[S+]=C\CS.[NH-]/N=C1\CCN1  33.1 ± 2.2
CC(=S)/N=C\S.OC1=CN=NC1>>C=C([S-])/N=C\S.OC1C=[N+]=NC1  46.8 ± 2.2